Calculated reactions (electronic energies, gas phase; relative to separate molecules; closed-shell steps only; machine-learned potential)

reaction, barrier (kcal/mol)
NC1=C(CO)CCC=C1Cl>>C=C1CCC=C(Cl)C1=N.O  38.5 ± 0.7
NC1=C(CO)CCC=C1Cl>>NC1=C(Cl)C=CCC1CO  45.0 ± 0.7
NC1=C(CO)CCC=C1Cl>>NC1=C(Cl)CCC=C1CO  48.5 ± 0.7
NC1=C(CO)CCC=C1Cl>>N=C1C(Cl)=CCCC1CO  55.8 ± 0.7
NC1=C(CO)CCC=C1Cl>>C=C1CCC(O)C(Cl)=C1N  66.3 ± 0.7
NC1=C(CO)CCC=C1Cl>>N[C@@]12C(CO)=CC[C@@H]1[C@H]2Cl  76.2 ± 0.8
CCC(N)C(C)(C)CC>>CCC(C)C.CCC=N  100.5 ± 0.6
CCC(N)C(C)(C)CC>>CC.CCC(C)(C)C=N  102.0 ± 0.6
NC[C@@H]1O[C@H]1N.S=CC1=CC1>>N[C@@H]1O[C@H]1C[NH2+][C@@H]1C/C1=C/[S-]  9.2 ± 0.8
NC[C@@H]1O[C@H]1N.S=CC1=CC1>>N=C[C@@H]1O[C@H]1N.SC=C1CC1  20.4 ± 0.8
NC[C@@H]1O[C@H]1N.S=CC1=CC1>>N[C@@H]1O[C@H]1CNSC=C1CC1  32.1 ± 0.8
NC[C@@H]1O[C@H]1N.S=CC1=CC1>>NC[C@]1(C2(C=S)CC2)O[C@H]1N  36.5 ± 2.1
CC1(S)C=NCN=N1>>C=N/C=C(/C)S.N#N  13.0 ± 0.6
CC1(S)C=NCN=N1>>C=N/C=C(\C)S.N#N  15.2 ± 0.6
CC1(S)C=NCN=N1>>CC1([S-])C=NCN=[NH+]1  30.1 ± 0.6
CC1(S)C=NCN=N1>>Cc1cncnn1.S  31.4 ± 0.6
CC1(S)C=NCN=N1>>C#N.C=N/N=C(/C)S  57.0 ± 0.6
CC1(S)C=NCN=N1>>C.Sc1cncnn1  57.2 ± 0.6
CC1(S)C=NCN=N1>>C[C@@]12N=NCN[C@@H]1S2  59.3 ± 0.6
C=C1O[C@@H](C#N)[C@H](O)S1>>CC(=S)OC(C#N)C=O  43.3 ± 0.7
C=C1O[C@@H](C#N)[C@H](O)S1>>O=C1CN=C=CC(O)S1  46.5 ± 0.6
C=C1O[C@@H](C#N)[C@H](O)S1>>C=C(S)OC(C#N)C=O  58.0 ± 0.6
C=C1O[C@@H](C#N)[C@H](O)S1>>C=C(S)O/C(C#N)=C/O  67.1 ± 2.1
C=C1O[C@@H](C#N)[C@H](O)S1>>O=C1CC2=N[C@H]2[C@H](O)S1  67.8 ± 0.7
C=C/C=C(/C(=O)OC(F)(F)F)C1CCC1>>C/C=C\C(C(=O)OC(F)(F)F)=C1CCC1  38.9 ± 1.1